Calculated reaction path (gas phase, no zero-point energy; ±0.6 kcal/mol)

NC1CCCC(CS)=N1 → N.SCC1=CCCC=N1 (loss of ammonia)

21
reactant, positions in Å
N -0.9 -1.3 -2.2
C -1.0 -0.3 -1.1
C -1.5 -0.9 0.2
C -1.3 0.0 1.3
C 0.2 0.3 1.5
C 0.9 0.5 0.2
C 2.3 1.0 0.3
S 3.2 1.2 -1.3
N 0.4 0.2 -1.0
H -1.8 -1.6 -2.4
H -0.5 -0.9 -3.0
H -1.6 0.6 -1.4
H -1.0 -1.9 0.3
H -2.6 -1.2 0.0
H -1.8 1.0 1.1
H -1.7 -0.4 2.2
H 0.7 -0.6 2.0
H 0.4 1.1 2.1
H 2.9 0.3 0.9
H 2.2 2.0 0.8
H 2.2 0.8 -2.0

21
transition state, 43.4 kcal/mol above the reactant
N -0.3 -1.4 -1.1
C -1.0 0.0 -1.1
C -1.9 -0.0 0.1
C -1.1 -0.5 1.3
C 0.3 -0.3 1.2
C 0.7 0.7 0.2
C 2.1 1.4 0.4
S 3.4 0.6 -0.6
N 0.1 0.9 -0.9
H -0.9 -2.1 -1.1
H 0.3 -1.4 -1.9
H -1.5 0.2 -2.0
H -2.8 -0.7 -0.1
H -2.3 1.0 0.3
H -1.5 -0.1 2.2
H -1.3 -1.6 1.5
H 0.3 -1.2 -0.1
H 1.0 -0.4 2.0
H 2.4 1.4 1.4
H 2.0 2.4 0.0
H 2.8 0.8 -1.8

21
product, 11.1 kcal/mol relative to the reactant
N 0.2 -2.4 -1.0
C -1.2 0.8 -1.0
C -2.1 0.6 0.2
C -1.4 -0.2 1.2
C 0.1 0.2 1.4
C 0.7 0.8 0.3
C 2.1 1.2 0.4
S 3.2 0.1 -0.6
N 0.1 0.9 -0.9
H 0.5 -3.4 -1.2
H -0.0 -2.0 -1.9
H -1.6 0.9 -2.0
H -3.0 0.2 -0.1
H -2.3 1.6 0.6
H -1.9 -0.2 2.2
H -1.4 -1.3 0.9
H 1.0 -2.0 -0.6
H 0.6 0.1 2.3
H 2.5 1.2 1.4
H 2.2 2.2 -0.0
H 2.5 0.3 -1.8

Changing bonds at start, saddle and product (Å; atoms numbered as listed): N1–C2 1.45, 1.52, 3.51; C5–H17 1.09, 1.57, 3.09; N1–H17 4.47, 1.20, 1.01